Calculated relative energies of isomers, kcal/mol (electronic energies, gas phase; best shapes found; ±0.7 kcal/mol)

CN1CCOCC1(C)CS  0.0
CCN(C)C(C)(C=O)CS  4.6
CN(CC=O)C(C)(C)CS  5.2
CN1CCOCC(CS)C1  6.8
C=C(CS)COCCNC  18.3